Calculated reactions, lowest barriers found (gas phase, electronic energies; closed-shell steps only; from a machine-learned potential)

Start: CC(=O)CCOCc1ccc(Cl)cc1
→ CC(=O)C[C@H]1OCC2=CCC(Cl)=C[C@@H]21: activation energy 96.2 ± 2.2 kcal/mol; reaction energy +14.3 ± 1.0 kcal/mol